Substituent effects on [R]NC(=O)NCOC ([1,3] hydrogen shift), computed (electronic energies, gas phase; closed-shell steps only; lowest routes found; from a machine-learned potential, ±0.6 kcal/mol)

R = dihydroxyboryl: COCNC(=O)NB(O)O → COCN/C(O)=N\B(O)O

R,barrier / kcal/mol,reaction energy / kcal/mol
chloro,41.0,7.8
formyl,43.1,15.1
trifluoromethoxy,44.4,8.0
cyanomethyl,46.1,15.0
hydroxy,46.2,10.8
H,47.1,15.8
trimethylsilyl,47.8,18.8
vinyl,49.1,17.4
dihydroxyboryl,57.2,21.2